Calculated reactions, lowest barriers found (gas phase, electronic energies; reactants and products apart; closed-shell steps only; machine-learned potential)

reaction, barrier, reaction energy (kcal/mol)
N=COc1ccccc1.O -> NC(O)Oc1ccccc1 | 39.2 ± 0.7 | -13.0 ± 0.7
N=COc1ccccc1.O -> N=COC1(O)C=CC=CC1 | 68.8 ± 0.7 | 10.5 ± 0.7
N=COc1ccccc1.O -> N=COC1=CC=CCC1O | 69.4 ± 0.7 | 17.1 ± 0.7
N=COc1ccccc1.O -> N=COC1=CC=CC(O)C1 | 71.4 ± 0.7 | 17.4 ± 0.7
C[C@]12SN1CC(=S)C[C@@]2(Cl)Br -> CC1=[N+]([S-])CC(=S)CC1(Cl)Br | 32.1 ± 0.8 | -2.7 ± 0.8
C[C@]12SN1CC(=S)C[C@@]2(Cl)Br -> CC1=C(Cl)CC(=S)CN1SBr | 44.3 ± 2.1 | -14.5 ± 0.8
C[C@]12SN1CC(=S)C[C@@]2(Cl)Br -> C[C@]1(S)N=CC(=S)C[C@@]1(Cl)Br | 58.6 ± 2.2 | -14.9 ± 0.8
C[C@]12SN1CC(=S)C[C@@]2(Cl)Br -> C[C@]12SN1C=C(S)C[C@@]2(Cl)Br | 63.6 ± 0.8 | 1.2 ± 0.8
C=C(C)C=N.CP(C)C -> C/C(=C/N)CCP(C)C | 50.7 ± 0.6 | -16.4 ± 0.6
C=C(C)C=N.CP(C)C -> CC(C=N)CCP(C)C | 84.4 ± 0.6 | -16.8 ± 0.6
CCCC=C=O.CSSC=N -> CC/C=C/C(=O)NCSSC | 25.2 ± 0.8 | -35.4 ± 0.8
CCCC=C=O.CSSC=N -> C#N.CCCC=C=O.CSS | 52.8 ± 0.8 | 13.3 ± 0.8
Br.N=Cc1ccncc1 -> N=CC1(Br)C=CN=CC1 | 44.2 ± 0.7 | 12.3 ± 0.7
Br.N=Cc1ccncc1 -> N=CC1=CC=NC(Br)C1 | 44.5 ± 0.7 | 8.9 ± 0.7
Br.N=Cc1ccncc1 -> N=CC1=CC=NCC1Br | 50.2 ± 0.7 | 11.9 ± 0.7
Br.N=Cc1ccncc1 -> N=C[C@H]1C=CN=C[C@@H]1Br | 55.1 ± 0.8 | 15.2 ± 0.7
C=N[C@](C)(N)[C@H](C)N -> C/N=C(/C)N.CC=N | 51.7 ± 0.6 | 9.8 ± 0.6
C=N[C@](C)(N)[C@H](C)N -> C=NC(=C)C(C)N.N | 80.5 ± 0.6 | 19.2 ± 0.6
C=N[C@](C)(N)[C@H](C)N -> C.C=NC(C)(N)C=N | 86.8 ± 2.1 | 17.5 ± 0.6
C=N[C@](C)(N)[C@H](C)N -> CC/N=C(/N)C(C)N | 89.2 ± 0.6 | -7.2 ± 0.6
C=N[C@](C)(N)[C@H](C)N -> C[C@]1(N)NCC[C@@H]1N | 96.2 ± 0.6 | -10.9 ± 0.6
CC1(C)CC(=S)CC1=N -> CC1(C)CC(S)=CC1=N | 56.4 ± 0.7 | -4.0 ± 0.6
CC1(C)CC(=S)CC1=N -> CC1(C)C=C(S)CC1=N | 61.4 ± 0.6 | 1.6 ± 0.6
CC1(C)CC(=S)CC1=N -> CC1(C)C=C([S-])CC1=[NH2+] | 77.5 ± 0.7 | 29.5 ± 0.6
CC1(C)CC(=S)CC1=N -> CC(=S)CC(C)(C)C#N | 88.5 ± 0.7 | 0.3 ± 0.6
CC(=O)OC=N.c1c[nH]cn1 -> CC(=O)OC(N)n1ccnc1 | 41.8 ± 0.8 | -16.4 ± 0.8
CC(=O)OC=N.c1c[nH]cn1 -> CC(O)(OC=N)n1ccnc1 | 54.2 ± 0.8 | -5.8 ± 0.8
CC(=O)OC=N.c1c[nH]cn1 -> N=COC(=O)CC1N=CCN1 | 65.1 ± 0.8 | 6.2 ± 0.8
C=CC(C)(N)C(=O)CNCC -> C=CC(C)(N)/C(O)=C\NCC | 68.3 ± 0.8 | 9.8 ± 0.8
C=CC(C)(N)C(=O)CNCC -> C[C@H]1CC[C@@](C)(N)C(=O)CN1 | 98.5 ± 0.8 | -19.7 ± 0.8
CC(=C=NC1CC1)C#N -> C=C/C=N\C=C(/C)C#N | 54.5 ± 2.1 | -17.7 ± 0.6
CC(=C=NC1CC1)C#N -> C=CCN=C=C(C)C#N | 65.3 ± 0.6 | -4.2 ± 0.6
CC(=C=NC1CC1)C#N -> CC1=C(N=C2CC2)C1=N | 76.2 ± 0.6 | 47.6 ± 0.6
CC(=C=NC1CC1)C#N -> C/C(C#N)=C/N=C1CC1 | 80.3 ± 0.7 | 2.2 ± 0.6
CC(=C=NC1CC1)C#N -> CC(=C=N)C1=NC12CC2 | 94.8 ± 0.6 | 39.8 ± 0.7
C=CP1C(N)=CCCC1(Cl)Cl -> C[C@H]1P2C(Cl)(Cl)CC=C[C@@]12N | 43.7 ± 0.8 | 4.8 ± 0.8
C=CP1C(N)=CCCC1(Cl)Cl -> C/C=[P+]1\C([NH-])=CCCC1(Cl)Cl | 52.1 ± 0.8 | 48.1 ± 2.2
C=CP1C(N)=CCCC1(Cl)Cl -> C=CP1C(N)=CCC=C1Cl.Cl | 54.8 ± 0.8 | 13.2 ± 0.8
C=CP1C(N)=CCCC1(Cl)Cl -> C=C.NC1=PC(Cl)(Cl)CC=C1 | 55.1 ± 0.8 | 21.4 ± 0.8
C=CP1C(N)=CCCC1(Cl)Cl -> C#C.NC1=PC(Cl)(Cl)CCC1 | 62.2 ± 0.8 | 38.1 ± 0.8
C=CP1C(N)=CCCC1(Cl)Cl -> C=CP1C(=N)CCCC1(Cl)Cl | 64.8 ± 0.8 | -2.7 ± 0.8
C=CP1C(N)=CCCC1(Cl)Cl -> C=C[PH+]1C([NH-])=CCCC1(Cl)Cl | 68.2 ± 0.8 | 48.3 ± 0.8
CC1(P)CC1=O.S=C=C=CCCl -> CC1(P)C=C1OC(S)=C=CCCl | 39.4 ± 0.9 | 14.5 ± 0.8
CC1(P)CC1=O.S=C=C=CCCl -> C[C@]1(P)C[C@H]1OC(=C=S)/C=C\Cl | 43.5 ± 0.8 | -23.0 ± 0.8